Calculated reaction path (gas phase, no zero-point energy; ±0.6 kcal/mol)

C=C/C=N\Cl → ClCC1C=N1

Reactant (Å):
C 1.4 -0.1 0.2
C 0.3 0.6 0.3
C -1.1 0.4 -0.3
N -1.7 -0.6 -0.6
Cl -1.0 -2.2 -0.3
H 2.3 0.2 0.6
H 1.3 -1.1 -0.3
H 0.4 1.6 0.8
H -1.6 1.3 -0.5

Transition state (Å), 51.4 kcal/mol above it:
C 1.2 -0.2 0.0
C 0.1 0.6 0.2
C -1.1 0.5 -0.6
N -1.6 -0.5 -0.9
Cl -0.3 -2.1 1.3
H 2.1 -0.1 0.6
H 1.2 -0.9 -0.8
H 0.2 1.4 1.0
H -1.5 1.5 -0.9

Product (Å), at +0.8 kcal/mol:
C 0.9 -0.6 0.1
C -0.3 0.3 0.3
C -1.0 1.0 -0.8
N -1.6 -0.0 -0.4
Cl 0.9 -2.0 1.2
H 1.8 -0.0 0.3
H 0.9 -1.0 -0.9
H -0.4 0.7 1.3
H -1.0 1.8 -1.5

Changing bonds at start, saddle and product (Å; atoms numbered as listed): N4-Cl5 1.73, 3.05, 3.51; C1-Cl5 3.14, 2.75, 1.79; C2-N4 2.54, 2.43, 1.54


C=CC/C=C/C=N/C(=C)C → C=C(C)N1C=C[C@@H]2C[C@@H]2C1

Reactant (Å):
C -0.1 -1.3 -0.6
C 0.8 -0.9 0.4
C 0.6 0.3 1.2
N -0.4 1.1 1.0
C 0.1 -2.5 -1.4
C 0.2 -2.2 -2.9
C 1.2 -2.5 -3.7
C -0.5 2.3 1.8
C -1.8 2.5 2.4
C 0.5 3.1 1.9
H -0.9 -0.7 -0.8
H 1.7 -1.5 0.6
H 1.3 0.5 2.0
H -0.7 -3.2 -1.2
H 1.1 -3.0 -1.1
H -0.7 -1.7 -3.3
H 2.1 -3.0 -3.3
H 1.2 -2.2 -4.7
H -2.1 1.7 3.1
H -1.9 3.4 3.0
H -2.6 2.5 1.6
H 1.4 2.9 1.4
H 0.4 4.0 2.5

Transition state (Å), 45.2 kcal/mol above it:
C -0.5 -2.2 0.3
C 0.4 -1.6 1.2
C 0.4 -0.3 1.3
N -0.2 0.5 0.4
C -0.1 -3.0 -0.8
C -0.4 -1.6 -1.4
C 0.3 -0.5 -1.4
C 0.1 1.9 0.4
C -1.1 2.8 0.6
C 1.3 2.3 0.2
H -1.6 -2.0 0.4
H 1.2 -2.2 1.6
H 1.2 0.2 2.0
H -0.7 -3.8 -1.2
H 1.0 -3.2 -0.8
H -1.4 -1.6 -1.8
H 1.4 -0.5 -1.0
H 0.0 0.4 -2.0
H -1.6 2.6 1.5
H -0.8 3.8 0.5
H -1.8 2.5 -0.2
H 2.2 1.6 0.1
H 1.5 3.4 0.1

Product (Å), at -4.4 kcal/mol:
C -0.7 -2.3 0.5
C 0.3 -1.7 1.4
C 0.6 -0.4 1.3
N 0.1 0.5 0.4
C -0.4 -2.7 -0.9
C -1.2 -1.5 -0.7
C -0.5 -0.1 -0.9
C 0.6 1.8 0.2
C -0.2 2.7 -0.5
C 1.8 2.1 0.7
H -1.5 -2.9 1.0
H 0.7 -2.3 2.2
H 1.3 0.0 2.0
H -0.9 -3.6 -1.4
H 0.6 -2.6 -1.3
H -2.2 -1.5 -0.9
H 0.3 -0.2 -1.6
H -1.2 0.6 -1.3
H -1.3 2.7 -0.2
H 0.2 3.7 -0.4
H -0.2 2.6 -1.6
H 2.5 1.4 1.2
H 2.1 3.1 0.7

Bond lengths, start to saddle to product (Å; atoms in order): C1-C6 2.48, 1.85, 1.50; N4-C7 6.12, 2.13, 1.47


CCOCC(C)(O)OCO → C=O.CCOCC(C)(O)O (loss of formaldehyde)

Reactant (Å):
C 1.9 2.6 -0.1
C 1.6 1.2 -0.6
O 1.4 0.4 0.5
C 1.1 -1.0 0.1
C -0.4 -1.2 0.4
C -0.8 -2.6 0.3
O -0.8 -0.7 1.6
O -1.1 -0.4 -0.7
C -2.4 0.0 -0.4
O -2.4 1.3 0.2
H 1.0 3.0 0.5
H 2.0 3.3 -0.9
H 2.7 2.6 0.5
H 2.4 0.9 -1.3
H 0.7 1.2 -1.3
H 1.3 -1.2 -0.9
H 1.6 -1.6 0.8
H -0.3 -3.2 1.1
H -0.5 -3.0 -0.7
H -1.9 -2.7 0.4
H -0.4 0.2 1.7
H -2.9 -0.6 0.4
H -2.9 -0.0 -1.3
H -2.1 1.9 -0.5

Transition state (Å), 46.7 kcal/mol above it:
C 1.9 2.8 0.1
C 1.5 1.5 -0.5
O 1.3 0.6 0.5
C 1.1 -0.8 0.1
C -0.4 -1.2 0.3
C -0.6 -2.6 0.2
O -0.8 -0.8 1.6
O -1.1 -0.5 -0.7
C -2.8 -0.1 -0.4
O -2.6 1.1 -0.4
H 1.1 3.2 0.7
H 2.0 3.6 -0.7
H 2.8 2.7 0.6
H 2.3 1.1 -1.2
H 0.6 1.6 -1.1
H 1.4 -0.9 -0.9
H 1.7 -1.4 0.8
H -0.0 -3.2 0.9
H -0.3 -3.0 -0.8
H -1.7 -2.9 0.3
H -0.4 0.1 1.8
H -3.0 -0.7 0.5
H -3.2 -0.6 -1.3
H -1.3 0.7 -0.5

Product (Å), at +7.7 kcal/mol:
C 1.4 2.9 -0.7
C 1.8 1.4 -0.8
O 0.7 0.7 -0.4
C 0.9 -0.7 -0.5
C -0.3 -1.4 0.1
C -0.2 -2.9 -0.0
O -0.5 -1.1 1.4
O -1.4 -1.0 -0.7
C -3.1 0.6 1.6
O -2.1 1.3 1.6
H 0.5 3.1 -1.2
H 2.2 3.5 -1.0
H 1.2 3.1 0.4
H 2.7 1.2 -0.3
H 2.0 1.2 -1.9
H 1.1 -1.0 -1.5
H 1.8 -1.0 0.1
H 0.6 -3.3 0.6
H -0.0 -3.2 -1.0
H -1.1 -3.4 0.4
H -0.6 -0.1 1.5
H -3.0 -0.5 1.6
H -4.1 1.0 1.5
H -1.3 -0.1 -0.9

Bond lengths, start to saddle to product (Å; atoms in order): O8-C9 1.40, 1.67, 3.26; O10-H24 0.96, 1.33, 2.92; O8-H24 2.56, 1.16, 0.96